[1,3] shift of a group: 10 computed examples (gas phase, no zero-point energy; closed-shell steps only; from a machine-learned potential, ±0.6 kcal/mol)

barrier, reaction energy in kcal/mol
- C=C=NO/C=C(/C)CC → C=C=NC(C)(C=O)CC: 11.9, -47.1
- N=C=C=C(Br)OC=S → N=C=C=C(Br)SC=O: 29.7, -12.8
- O=C=C=C=NC1CS1 → O=C=C=C1N=CCS1: 31.4, -15.4
- N#COC(=O)C1CCCC1 → O=C=NC(=O)C1CCCC1: 32.5, -22.4
- O=C=C(N=O)C(F)Cl → O=N/C(=C\Cl)C(=O)F: 41.3, -8.4
- C/N=C(\C[SiH3])OC(C)S → CC(S)N(C)C(=O)C[SiH3]: 51.8, -14.7
- C=C(C)C(N)(C=O)CC → CC/C(N)=C(\C)CC=O: 56.1, -6.2
- COC(O)(C=C=O)CO → CO/C(O)=C/C(=O)CO: 64.2, -13.0
- C=C/C=C/OC=N → C=CC(C=N)C=O: 66.3, -0.7
- C=C(N)OC(C)(F)F → CC(F)(F)CC(N)=O: 75.0, -27.6